Lowest calculated barriers found (electronic energies, gas phase; relative to separate molecules; products apart, ions in contact; closed-shell steps only)

{"reactant": "CC1CNOC=CN1", "reactions_kcal_mol": [{"product": "C=CCNOCC=N", "reaction_energy": 15.7, "barrier": 65.0, "error": 0.6}]}

{"reactant": "C[C@]1(C(=O)Cl)CC[C@H](N)O1", "reactions_kcal_mol": [{"product": "CC(O)(CCC=N)C(=O)Cl", "reaction_energy": 7.6, "barrier": 50.6, "error": 0.7}, {"product": "C/C(CCC(N)=O)=C(/O)Cl", "reaction_energy": 1.1, "barrier": 68.2, "error": 0.8}, {"product": "C=CC(N)O/C(C)=C(\\O)Cl", "reaction_energy": 41.8, "barrier": 79.4, "error": 0.7}, {"product": "CC1=CCC(N)O1.O=CCl", "reaction_energy": 25.4, "barrier": 90.5, "error": 0.8}, {"product": "CCC(C)(OC=N)C(=O)Cl", "reaction_energy": 8.5, "barrier": 99.0, "error": 0.7}]}

{"reactant": "C/N=C1/CC(Cl)C=CO1", "reactions_kcal_mol": [{"product": "C/N=C(\\Cl)C/C=C\\C=O", "reaction_energy": 8.5, "barrier": 43.6, "error": 0.6}, {"product": "CN=C=CC(Cl)/C=C\\O", "reaction_energy": 27.5, "barrier": 58.3, "error": 0.6}, {"product": "C=C=NC.O=C/C=C/Cl", "reaction_energy": 44.4, "barrier": 63.6, "error": 0.7, "type": "retro-[4+2] cycloaddition"}, {"product": "CNC1=CC(Cl)C=CO1", "reaction_energy": 2.4, "barrier": 66.4, "error": 0.6, "type": "[1,3] hydrogen shift"}, {"product": "C=C=NC.O=C/C=C\\Cl", "reaction_energy": 45.6, "barrier": 66.9, "error": 0.6, "type": "retro-[4+2] cycloaddition"}, {"product": "CN=C=CC(Cl)CC=O", "reaction_energy": 20.9, "barrier": 77.5, "error": 0.7}, {"product": "CN1[C]C[C@H](Cl)[C@@H]1C=O", "reaction_energy": 34.3, "barrier": 91.7, "error": 2.1, "type": "[2,3] sigmatropic shift"}, {"product": "C/N=C(/C)O/C=C\\[C]Cl", "reaction_energy": 73.2, "barrier": 108.2, "error": 0.6}]}

{"reactant": "CC(C)=C(N)N1C=C1", "reactions_kcal_mol": [{"product": "C1=NC1.CC(C)=C=N", "reaction_energy": -5.4, "barrier": 30.5, "error": 0.7}, {"product": "C=C(C)[C@]1(N)[C@@H]2CN21", "reaction_energy": -30.8, "barrier": 34.5, "error": 0.6}]}

{"reactant": "CCSC(N)=S", "reactions_kcal_mol": [{"product": "CCSC(=N)S", "reaction_energy": 12.0, "barrier": 40.0, "error": 0.4, "type": "[1,3] hydrogen shift"}, {"product": "C=C.NC(=S)S", "reaction_energy": 28.7, "barrier": 48.5, "error": 0.4, "type": "loss of ethylene"}, {"product": "CCS.N=C=S", "reaction_energy": 19.6, "barrier": 52.0, "error": 0.4}, {"product": "NC1(S)CCS1", "reaction_energy": 17.5, "barrier": 85.2, "error": 0.5}]}

{"reactant": "CO[C@H]1SCC[C@@H]1F", "reactions_kcal_mol": [{"product": "COC1C=CCS1.F", "reaction_energy": 13.8, "barrier": 63.3, "error": 0.6, "type": "loss of hydrogen fluoride"}, {"product": "COC1=CCCS1.F", "reaction_energy": 12.7, "barrier": 71.4, "error": 0.6, "type": "loss of hydrogen fluoride"}, {"product": "CO[C@@H]1CCS[C@H]1F", "reaction_energy": 1.9, "barrier": 72.0, "error": 0.6}, {"product": "CSCCC(F)C=O", "reaction_energy": 1.4, "barrier": 72.8, "error": 0.6}, {"product": "CO.FC1=CSCC1", "reaction_energy": 21.3, "barrier": 75.5, "error": 0.6, "type": "loss of methanol"}, {"product": "COCCC(F)C=S", "reaction_energy": 22.4, "barrier": 76.1, "error": 0.6}]}

{"reactant": "CC[C@H](C[C@H](F)OC)OC", "reactions_kcal_mol": [{"product": "CCC(/C=C/OC)OC.F", "reaction_energy": 18.5, "barrier": 53.4, "error": 0.7, "type": "loss of hydrogen fluoride"}, {"product": "C.CCC(=O)CC(F)OC", "reaction_energy": -4.5, "barrier": 89.2, "error": 2.1, "type": "loss of methane"}, {"product": "CC[C@@H](OC)[C@H](F)COC", "reaction_energy": 10.6, "barrier": 119.4, "error": 0.7}]}

{"reactant": "C=C1CCC(N)=CC1F", "reactions_kcal_mol": [{"product": "C=C1C=CC(N)(F)CC1", "reaction_energy": -6.7, "barrier": 41.2, "error": 0.7, "type": "[1,3] shift of a group"}, {"product": "NC1=C[C@]2(F)C[C@@H]2CC1", "reaction_energy": 9.3, "barrier": 73.0, "error": 2.1}, {"product": "N[C@]12CC[C@@]3(C1)[C@@H](F)[C@H]23", "reaction_energy": 65.0, "barrier": 75.4, "error": 2.1}, {"product": "C=C1CCC([NH3+])=[C-]C1F", "reaction_energy": 69.6, "barrier": 76.7, "error": 0.6, "type": "[1,3] hydrogen shift"}, {"product": "C=C1CC=C([NH3+])[CH-]C1F", "reaction_energy": 62.2, "barrier": 78.9, "error": 0.6, "type": "[1,3] hydrogen shift"}]}

{"reactant": "CC/C=[O+]/COC", "reactions_kcal_mol": [{"product": "C=[O+]COCCC", "reaction_energy": 12.8, "barrier": 30.6, "error": 0.3, "type": "[1,5] hydrogen shift"}, {"product": "C=O.CC/C=[O+]/C", "reaction_energy": 5.1, "barrier": 62.9, "error": 0.3, "type": "loss of formaldehyde"}, {"product": "CC/C(C)=[O+]/CO", "reaction_energy": -18.8, "barrier": 90.1, "error": 0.3}]}

{"reactant": "CCN[C@](O)(Cl)[C@@](C)(O)Br", "reactions_kcal_mol": [{"product": "CCNC(=O)C(C)(O)Br.Cl", "reaction_energy": -5.4, "barrier": 13.9, "error": 0.7, "type": "loss of hydrogen chloride"}, {"product": "Br.CCNC(O)(Cl)C(C)=O", "reaction_energy": 13.2, "barrier": 34.7, "error": 0.8, "type": "loss of hydrogen bromide"}, {"product": "CCNC(O)(O)C(C)(Cl)Br", "reaction_energy": 5.8, "barrier": 58.9, "error": 0.7}, {"product": "CC/N=C(/Cl)C(C)(O)Br.O", "reaction_energy": 23.3, "barrier": 73.0, "error": 0.7, "type": "loss of water"}]}

{"reactant": "Cc1cnoc1O.SC1C=CC1", "reactions_kcal_mol": [{"product": "C[C@]1([C@H]2CC[C@H]2S)C=NOC1=O", "reaction_energy": -33.2, "barrier": 26.4, "error": 0.8, "type": "addition"}, {"product": "C=C1C=NO[C@]1(O)[C@@H]1C[C@H](S)C1", "reaction_energy": -15.7, "barrier": 39.0, "error": 0.9, "type": "addition"}, {"product": "CC1=C(O)ON[C@H]1[C@@H]1C=C(S)C1", "reaction_energy": 2.8, "barrier": 45.6, "error": 0.9, "type": "addition"}, {"product": "Cc1cnoc1O[C@@H]1C[C@H](S)C1", "reaction_energy": -21.5, "barrier": 46.3, "error": 0.8, "type": "addition"}, {"product": "CC1=C(O)ON(C2C=C(S)C2)C1", "reaction_energy": 6.4, "barrier": 48.2, "error": 0.8, "type": "addition"}]}

{"reactant": "BCNC(C)OC", "reactions_kcal_mol": [{"product": "C/C=N\\C[BH2-][OH+]C", "reaction_energy": -9.3, "barrier": 54.0, "error": 0.5}, {"product": "C/C=N/C[BH2-][OH+]C", "reaction_energy": -11.4, "barrier": 54.4, "error": 0.5}, {"product": "BCNC.CC=O", "reaction_energy": 10.2, "barrier": 73.3, "error": 0.5, "type": "loss of acetaldehyde"}, {"product": "BCN.C=COC", "reaction_energy": 24.4, "barrier": 73.6, "error": 0.5}, {"product": "BC/N=C/OC.C", "reaction_energy": 8.2, "barrier": 100.0, "error": 0.6, "type": "loss of methane"}]}